Calculated reactions, lowest barriers found (electronic energies, gas phase; products apart; ±3 kJ/mol)

reactant: CC1=C=N[C@@H]2OC=N[C@@H]2S1
product: CC(=S)C#N.c1cocn1
reaction energy: -74 kJ/mol
barrier: 75 kJ/mol

reactant: CC1=C=N[C@@H]2OC=N[C@@H]2S1
product: CC1=C=N[C@@H]2O[C]N[C@@H]2S1
reaction energy: 110 kJ/mol
barrier: 304 kJ/mol